Loss of acetylene, calculated (electronic energies, gas phase; products apart; closed-shell steps only; machine-learned potential)

barrier, reaction energy in kJ/mol
C#CO/C(OC)=C(C)/N=C/O | C#C.C=C(/N=C/O)C(=O)OC | 241 ± 9 | -91 ± 3
C=CNC(N)=S | C#C.N=C(N)S | 312 ± 2 | +206 ± 2
C=CC1C=CC=CC=C1 | C#C.C1=CC=CCC=C1 | 313 ± 2 | +154 ± 2
C#CCNC(=S)NCc1ccccc1 | C#C.c1ccc(CNC2=NCS2)cc1 | 338 ± 4 | +145 ± 4
C#CCNC(=S)NCc1ccccc1 | C#C.C=NC(=S)NCc1ccccc1 | 344 ± 4 | +113 ± 4
C#CCNC(=S)Nc1ccc(Cl)cc1 | C#C.Clc1ccc(NC2=NCS2)cc1 | 344 ± 4 | +141 ± 4